Computed reactant, transition state and product (gas phase, electronic energies; machine-learned potential, ±0.03 eV)

C#C[C@@]1(C)[C@@H](C)O[C@@H]1F → C=C=C(C)C(F)OC=C

18
reactant, positions in Å
C 2.26 -0.84 -1.07
C 1.16 -0.42 -0.80
C -0.17 0.09 -0.49
C -1.23 -0.54 -1.37
C -0.49 0.15 1.03
C 0.41 -0.53 2.03
O -0.29 1.59 1.02
C -0.19 1.63 -0.37
F -1.32 2.18 -0.94
H 3.23 -1.21 -1.30
H -1.24 -1.62 -1.22
H -2.21 -0.14 -1.13
H -1.02 -0.35 -2.42
H -1.54 -0.07 1.22
H 1.45 -0.29 1.84
H 0.28 -1.61 1.96
H 0.14 -0.22 3.03
H 0.66 2.20 -0.73

18
transition state, 2.08 eV above the reactant
C 2.05 -0.85 -0.14
C 1.15 -0.32 -0.85
C -0.14 0.16 -0.79
C -1.23 -0.50 -1.59
C -0.46 0.14 1.16
C 0.44 -0.54 1.98
O -0.26 1.53 0.98
C -0.31 1.63 -0.40
F -1.54 2.09 -0.81
H 3.08 -1.15 -0.20
H -1.06 -1.58 -1.62
H -2.21 -0.31 -1.14
H -1.25 -0.12 -2.61
H -1.49 -0.19 1.09
H 1.43 -0.93 1.01
H 0.12 -1.46 2.43
H 1.12 0.07 2.56
H 0.43 2.34 -0.76

18
product, 0.18 eV relative to the reactant
C 1.84 -1.53 -0.20
C 0.89 -0.76 -0.65
C -0.08 0.01 -1.10
C -0.76 -0.22 -2.43
C -0.41 0.36 1.83
C 0.02 0.36 3.08
O -0.02 1.34 0.95
C -0.51 1.23 -0.34
F -1.89 1.26 -0.32
H 2.88 -1.32 -0.43
H -0.30 -1.05 -2.96
H -1.81 -0.43 -2.28
H -0.69 0.67 -3.05
H -1.09 -0.38 1.44
H 1.62 -2.38 0.42
H -0.31 -0.41 3.75
H 0.70 1.13 3.44
H -0.19 2.14 -0.85

Changing bonds at start, saddle and product (Å; atoms numbered as listed): C3–C5 1.56, 1.98, 2.97; C6–H15 1.09, 1.44, 4.14; C1–H15 3.06, 1.31, 1.08


COC(C)(O)N[SiH2]C → CO.C[SiH2]NC(C)=O (loss of methanol)

21
reactant, positions in Å
C 2.47 0.12 1.85
O 1.74 0.34 0.66
C 0.47 -0.26 0.61
C -0.44 0.20 1.74
O 0.57 -1.66 0.75
N -0.01 0.09 -0.70
Si -1.64 0.02 -1.26
C -1.59 0.23 -3.11
H 2.06 0.69 2.68
H 3.49 0.45 1.65
H 2.49 -0.94 2.11
H -0.08 -0.17 2.69
H -1.44 -0.19 1.58
H -0.47 1.29 1.76
H 0.93 -1.98 -0.08
H 0.64 0.70 -1.16
H -2.21 -1.28 -0.86
H -2.51 1.07 -0.68
H -1.11 1.17 -3.38
H -1.03 -0.58 -3.58
H -2.60 0.24 -3.52

21
transition state, 1.52 eV above the reactant
C 2.03 0.96 1.78
O 1.83 0.29 0.57
C 0.47 -1.05 0.27
C -0.31 -0.99 1.55
O 1.49 -1.87 0.16
N -0.19 -0.73 -0.87
Si -1.55 0.35 -1.04
C -1.78 0.62 -2.86
H 1.17 1.60 2.01
H 2.91 1.59 1.72
H 2.17 0.27 2.62
H 0.36 -1.12 2.39
H -1.04 -1.80 1.54
H -0.84 -0.04 1.65
H 2.15 -0.98 0.42
H 0.38 -0.94 -1.68
H -2.74 -0.27 -0.43
H -1.28 1.62 -0.33
H -0.91 1.10 -3.30
H -1.95 -0.33 -3.38
H -2.65 1.25 -3.05

21
product, -0.39 eV relative to the reactant
C 3.20 0.06 3.04
O 2.60 0.96 2.14
C 0.27 -0.14 -0.13
C -0.51 0.32 1.07
O 1.48 -0.31 -0.10
N -0.44 -0.34 -1.28
Si -2.14 -0.06 -1.59
C -2.41 -0.46 -3.38
H 3.55 0.63 3.89
H 4.05 -0.46 2.60
H 2.49 -0.69 3.40
H 0.01 0.03 1.97
H -1.52 -0.08 1.07
H -0.57 1.41 1.05
H 2.34 0.47 1.35
H 0.17 -0.58 -2.05
H -2.95 -0.93 -0.72
H -2.49 1.34 -1.30
H -1.79 0.18 -4.01
H -2.16 -1.50 -3.60
H -3.45 -0.29 -3.66

Bond lengths, start to saddle to product (Å; atoms in order): O2–C3 1.41, 1.94, 3.43; O5–H15 0.96, 1.13, 1.86; O2–H15 2.57, 1.32, 0.97